Easiest reactions found, calculated (gas phase, electronic energies; reactants and products apart)

reaction, barrier, reaction energy (kcal/mol)
CC(Cl)N(CO)CC#CN>>C=O.CC(Cl)NCC#CN,46 ± 1,18 ± 1
CC(Cl)N(CO)CC#CN>>C=C=CN.CC(Cl)/N=C\O,58 ± 1,7 ± 1
CC(Cl)N(CO)CC#CN>>CC(Cl)N1CC=C(N)OC1,74 ± 1,-32 ± 1
CC(Cl)N(CO)CC#CN>>CC(Cl)N(CO)CC=C=N,76 ± 1,-13 ± 1
C=C(C=O)/C(F)=C(/C)NC>>C=[NH+]/C(C)=C(F)\C(C)=C\[O-],29 ± 1,15 ± 1
C=C(C=O)/C(F)=C(/C)NC>>C=C1C(F)=C(C)N(C)C1O,33 ± 1,-8 ± 1
C=C(C=O)/C(F)=C(/C)NC>>C=C1[C@H](O)[C@]1(F)/C(C)=N/C,40 ± 1,30 ± 1
C=C(C=O)/C(F)=C(/C)NC>>CC/C(C=O)=C(/F)C(C)=N,67 ± 1,-9 ± 1
CC1=CCC1NO>>C=C/C(C)=C\NO,40 ± 1,-8 ± 1
CC1=CCC1NO>>CC1=CCC1=N.O,61 ± 1,-30 ± 1
CC1=CCC1NO>>C[C@]12CC[C@H]1N2O,67 ± 1,9 ± 1
CC1=CCC1NO>>CC1=CCC(O)N1,68 ± 1,-60 ± 1
CC1=CCC1NO>>C[C@]12CC[C@H]1NO2,69 ± 1,7 ± 1
CC1(Cl)CO/C1=N\C=S>>CC1(Cl)CSC=NC1=O,49 ± 2,-33 ± 1
CC1(Cl)CO/C1=N\C=S>>C=C(C)Cl.O=C=NC=S,50 ± 2,-4 ± 1
CC1(Cl)CO/C1=N\C=S>>S/C=N\[C@]12C[C@@]1(Cl)CO2,54 ± 1,27 ± 1
CC1(Cl)CO/C1=N\C=S>>C/C(Cl)=C1\N=CSCO1,60 ± 2,-11 ± 1
CC1(Cl)CO/C1=N\C=S>>C=C1CO/C1=N\C=S.Cl,64 ± 1,21 ± 1
CC1(Cl)CO/C1=N\C=S>>C[C@]1(Cl)[C@H]2O[C@]21/N=C\S,70 ± 1,46 ± 1
C#CO/C(=C/O)NC>>C=C=O.CN=C=CO,32 ± 1,-5 ± 1
C#CO/C(=C/O)NC>>C=C=O.CNC#CO,45 ± 1,11 ± 1
C/C=N\COO.N#CN1C2CN21>>C=CN(COO)C(=N)N1C2CN21,38 ± 1,-22 ± 1